Lowest calculated barriers found (gas phase, electronic energies; products apart; closed-shell steps only; from a machine-learned potential)

product, reaction energy, barrier (kJ/mol)

From NCCC(Cl)CC=O
Cl.NC/C=C\CC=O	84 ± 2	230 ± 2
Cl.NCC/C=C/C=O	63 ± 2	232 ± 2
N[C]CC(Cl)CCO	149 ± 2	246 ± 2
C=CO.NC/C=C/Cl	143 ± 2	270 ± 2
C=CO.NC/C=C\Cl	142 ± 2	281 ± 2
NCCC(Cl)/C=C/O	29 ± 2	291 ± 2
NCCCC(Cl)C=O	7 ± 2	293 ± 2
NCCC(Cl)/C=C\O	31 ± 2	296 ± 2
CC(Cl)CCNC=O	-74 ± 2	302 ± 2
NCCC(C=O)CCl	11 ± 2	328 ± 2
ClC1CCNC1.[CH]O	322 ± 2	433 ± 3
C=N.CC(Cl)CC=O	87 ± 2	450 ± 2

From CC(CC=O)C(F)F
C=CC(F)F.C=CO	150 ± 2	268 ± 2
CC(/C=C/O)C(F)F	33 ± 2	289 ± 2
C/C(=C\F)CC=O.F	87 ± 2	293 ± 2
C/C(=C/F)CC=O.F	86 ± 2	293 ± 2
CC(/C=C\O)C(F)F	34 ± 2	301 ± 2
C=CO.CC=C(F)F	158 ± 2	322 ± 2
C=C(C)C(F)F.C=O	130 ± 2	323 ± 3
CC(CF)CC(=O)F	-49 ± 2	382 ± 2
C[C@H](F)[C@H](F)CC=O	25 ± 2	419 ± 2

From C#CCC(CC=O)C1CCC1
O[C@H]1C=C=C[C@@H](C2CCC2)C1	74 ± 2	233 ± 2
C#C/C=C\C1CCC1.C=CO	124 ± 2	243 ± 2
C1=COCCC(C2CCC2)C=1	60 ± 2	249 ± 2
C#CCC(C=C)CC=O.C=C	101 ± 2	310 ± 9

From COCC(C)CC=O
C=CCOC.C=CO	147 ± 1	257 ± 1
C=C(C)COC.C=O	128 ± 1	329 ± 2
C=C=O.CCCOC	94 ± 1	350 ± 1
C=O.CC(C)CC=O	38 ± 1	377 ± 8

From CSC(CC=O)Cc1ccccc1
C=C(Cc1ccccc1)SC.C=O	126 ± 4	285 ± 4
CSC(/C=C/O)Cc1ccccc1	32 ± 4	290 ± 4

From CC(CC=O)c1ccc(N)cc1
C[C@H]1C[C@H]2O[C@H]3C=C1[C@@H]2C=C3N	200 ± 4	255 ± 4
C=COC1C=C(N)C=C/C1=C/C	186 ± 4	264 ± 4
C[C@H]1C=CO[C@]12C=CC(N)=CC2	132 ± 4	317 ± 9
C[C@H]1CC(=O)[C@@H]2C=C(N)CC=C21	45 ± 4	334 ± 4

From COC(=O)CC(CC=O)c1ccncc1
COC(=O)C[C@H]1C[C@@H]2O[C@@H]3C=C1[C@H]2C=N3	176 ± 5	237 ± 4

From COc1ccc(CCCC=O)cc1
COC1=C[C@H]2OC=CCC[C@@H]2C=C1	139 ± 2	259 ± 2
COC1=C[C@H]2O[C@@H]3CCCC2=C[C@H]13	210 ± 2	278 ± 2

From O=CCCCCF
C=CCF.C=CO	144 ± 2	257 ± 2
C=CCCC=O.F	56 ± 2	263 ± 2
FC1CCCCO1	-42 ± 2	283 ± 2
O/C=C/CCCF	37 ± 2	296 ± 2
O[C@H]1CCC[C@@H]1F	-28 ± 2	326 ± 9
CCCCC(=O)F	-87 ± 2	335 ± 2
FCCCC1CO1	92 ± 2	351 ± 9
CCCC(F)C=O	2 ± 2	443 ± 2

From C=CCCC(CC=O)CCO
C=CC/C=C\CCO.C=CO	121 ± 2	258 ± 2
C=CCCC(/C=C/O)CCO	36 ± 2	292 ± 2
C=CCCC(C)CCO.[C-]#[O+]	0 ± 2	465 ± 9
C#C.CCC(CC=O)CCO	160 ± 2	497 ± 2

From CC(CF)CC=O
C=C(C)CC=O.F	50 ± 2	263 ± 2
C=CCF.C=CO	149 ± 2	268 ± 2
C/C=C/F.C=CO	139 ± 2	274 ± 2
CC(/C=C/O)CF	38 ± 2	299 ± 2
C[C@H]1CO[C@@H](F)C1	-29 ± 2	299 ± 2
C=C(C)CF.C=O	131 ± 2	312 ± 2
CC(C)CC(=O)F	-87 ± 2	357 ± 2
CCC(F)CC=O	-4 ± 2	367 ± 2
C/C=C\C=O.CF	106 ± 2	399 ± 9

From CP(C)C(CC=O)CS(C)(=O)=O
CP(C)C1C=S(C)(=O)OC(O)C1	183 ± 4	208 ± 4
C=S(=O)(O)CC(CC=O)P(C)C	204 ± 4	269 ± 4
C=S(C)(=O)O.CP(C)/C=C/C=O	275 ± 4	326 ± 4
CP(C)C1CC(=O)S(C)(=O)(O)C1	205 ± 4	339 ± 4
C.CP(C)C(C=S(=O)=O)CC=O	160 ± 4	405 ± 9